Computed reactions, easiest found (electronic energies, gas phase; relative to separate molecules; closed-shell steps only)

reactant: C=CC(=O)SO.COC(Cl)SS
product: COC(Cl)SSCCC(=O)SO
reaction energy: -25.2 ± 0.8 kcal/mol
barrier: 36.7 ± 0.9 kcal/mol

reactant: C=CC(=O)SO.COC(Cl)SS
product: C=C[C@](O)(SO)SS[C@H](Cl)OC
reaction energy: -3.7 ± 0.8 kcal/mol
barrier: 38.8 ± 0.8 kcal/mol

reactant: C=CC(=O)SO.COC(Cl)SS
product: OS/C(O)=C/CCOC(Cl)SS
reaction energy: -7.6 ± 0.8 kcal/mol
barrier: 58.0 ± 0.8 kcal/mol

reactant: CC12NCN1O2
product: CC(=O)N1CN1
reaction energy: -29.7 ± 0.4 kcal/mol
barrier: 42.2 ± 2.0 kcal/mol

reactant: CC12NCN1O2
product: CC(=O)NC=N
reaction energy: -80.3 ± 0.4 kcal/mol
barrier: 44.7 ± 0.5 kcal/mol

reactant: CC12NCN1O2
product: CC1(O)N=CN1
reaction energy: -46.5 ± 0.4 kcal/mol
barrier: 55.0 ± 2.0 kcal/mol

reactant: CC12NCN1O2
product: CC1=NCN1O
reaction energy: -7.9 ± 0.4 kcal/mol
barrier: 62.5 ± 0.5 kcal/mol

reactant: C=C(OCOC1=NC1)C(C)=O
product: C=C(OCCN=C=O)C(C)=O
reaction energy: -55.5 ± 0.8 kcal/mol
barrier: 58.0 ± 0.8 kcal/mol